Retro-[4+2] cycloaddition: 10 computed examples (gas phase, electronic energies; products apart; closed-shell steps only; from a machine-learned potential)

barrier, reaction energy in kJ/mol
- N=C1OCOC=C1SO → C=O.N=C=C(C=O)SO: 200 ± 3, +155 ± 3
- COc1n[nH]c(Cl)nc1=S → COC#N.N=C(Cl)N=C=S: 249 ± 3, +67 ± 3
- COc1n[nH]c(Cl)nc1=S → COC(=C=S)N=N.N#CCl: 367 ± 3, +303 ± 3
- C=CC1CCN=CP1F → C=CC=C.C=N/C=P/F: 219 ± 3, +168 ± 3
- CCC1(N)C=C(O)OC(C)=N1 → CC#N.CC/C(N)=C\C(=O)O: 127 ± 3, -33 ± 3
- S=C1CN=CSN1 → C=NC=S.N=C=S: 229 ± 2, +83 ± 2
- Nc1o[nH]op(C[SiH3])c1O → N=O.NC(=O)/C(O)=P\C[SiH3]: 84 ± 4, -11 ± 3
- CCC1(N)C=C(O)OC(C)=N1 → C#CO.CC/C(N)=N\C(C)=O: 313 ± 3, +194 ± 3
- C/C=C1\OC=COC1=O → CC=C=C=O.O=CC=O: 351 ± 2, +205 ± 2
- C=C(O)C1(Cl)NSC=CO1 → C=C(O)C(=N)Cl.O=CC=S: 97 ± 3, +35 ± 3